Isomers, calculated energies in kJ/mol (gas phase, electronic energies; best shapes found)

[O-]CCCC(Cl)c1ccccc1  0
OCCC[C-](Cl)c1ccccc1  12 ± 4
O[CH-]CCC(Cl)c1ccccc1  172 ± 4

N#CC1=C(NO)C(Cl)NO1  0
N#C[C@@]12ON[C@@H]1[C@]2(Cl)NO  163 ± 3
N=C=C1ONC1/C(Cl)=N/O  166 ± 3

CCC(=S)/C(N)=C\N  0
CC/C(S)=C(\N)C=N  15 ± 2
CCC(=S)C(N)C=N  43 ± 2
CC[C@@]1(S)C(=N)[C@H]1N  139 ± 2

C=NC1(C#N)CC1  0
C1CC2=NCC2=N1  98 ± 9
C=NC1=C=NCC1  230 ± 9
C[N-]C1=CC[N+]#C1  254 ± 9